Isomers, calculated energies in kcal/mol (gas phase, electronic energies; best shapes found; ±0.8 kcal/mol)

| isomer | energy |
|---|---|
| CN(C)C1(C)CC=C/C1=N/O | 0 |
| CN(C)C1(C)CC=CC=[N+]1[O-] | 9 |
| CN(C)[C@@]1(C)CC=C[C@H]1N=O | 23 |